Calculated reactions, lowest barriers found (gas phase, no zero-point energy; products apart; machine-learned potential, ±0.8 kcal/mol)

reaction, barrier, reaction energy (kcal/mol)
C/C=C\[C@@]1(O)CSC[C@@H](C)O1 -> C/C=C\C(=O)CSCC(C)O | 47.7 | 5.2
C/C=C\[C@@]1(O)CSC[C@@H](C)O1 -> C=CC.CC1CSCC(=O)O1 | 81.5 | 6.3